Calculated reactions and barriers (electronic energies, gas phase; reactants and products apart; closed-shell steps only; machine-learned potential)

CC1=C(C)[CH2:3][PH:2][O:1]1>>CC(/C(C)=[CH:3]\[PH2:2])=[O:1]
broken O1-P2, C3-H4; formed P2-H4
barrier 257 ± 2 kJ/mol; ΔE = 74 ± 2 kJ/mol

CC1=[C:1]([CH3:2])[O:3]PC1>>CC(CP[OH:3])=[C:1]=[CH2:2]
broken C1-O3, C2-H4; formed O3-H4
barrier 345 ± 2 kJ/mol; ΔE = 115 ± 2 kJ/mol

---

CO[N:1]1C(Cl)[CH2:2]1.NNC[SiH3:3]>>CO[N:1](C(Cl)[CH3:2])[SiH2:3]CNN
broken N1-C2, Si3-H4; formed N1-Si3, C2-H4
barrier 209 ± 9 kJ/mol; ΔE = -233 ± 3 kJ/mol

C[O:1][N:2]1CC1Cl.NNC[SiH3:3]>>C[OH:1].NNC[SiH2:3][N:2]1CC1Cl
broken O1-N2, Si3-H4; formed O1-H4, N2-Si3
barrier 262 ± 9 kJ/mol; ΔE = -235 ± 3 kJ/mol

CON1C[CH:1]1[Cl:2].NNC[SiH3:3]>>CON1C[CH2:1]1.NNC[SiH2:3][Cl:2]
broken C1-Cl2, Si3-H4; formed C1-H4, Cl2-Si3
barrier 262 ± 3 kJ/mol; ΔE = -163 ± 3 kJ/mol

---

CC(C)(O)[CH:1]([NH2:2])[NH:3]F>>CC(C)(O)/[CH:1]=[N:3]\F.[NH3:2]
broken C1-N2, N3-H4; formed N2-H4
barrier 201 ± 2 kJ/mol; ΔE = 39 ± 2 kJ/mol

CC(C)(O)[CH:1](N)[NH:2][F:3]>>CC(C)(O)[C:1](N)=[NH:2].[FH:3]
broken C1-H4, N2-F3; formed F3-H4
barrier 210 ± 2 kJ/mol; ΔE = -195 ± 2 kJ/mol

CC(C)(O)[CH:1]([NH2:2])[NH:3]F>>CC(C)(O)[CH:1]=[NH:2].F[NH2:3]
broken C1-N3, N2-H4; formed N3-H4
barrier 267 ± 2 kJ/mol; ΔE = 82 ± 2 kJ/mol

C[C:1](C(N)NF)([CH3:2])[OH:3]>>C[C:1](C(N)NF)=[CH2:2].[OH2:3]
broken C1-O3, C2-H4; formed O3-H4
barrier 298 ± 2 kJ/mol; ΔE = 71 ± 2 kJ/mol

C[C:1](C)([OH:2])[CH:3](N)[NH:4]F>>C[C:1](C)([CH:3](N)[OH:2])[NH:4]F
broken C1-O2, C3-N4; formed C1-N4, O2-C3
barrier 361 ± 2 kJ/mol; ΔE = -8 ± 2 kJ/mol

---

NOCC1O[NH:2]SN1N=[CH2:1]>>NOCC1O[N:2]=[S+]N1[N-][CH3:1]
broken N2-H3; formed C1-H3
barrier 211 ± 3 kJ/mol; ΔE = 112 ± 3 kJ/mol